Computed reactions, easiest found (gas phase, electronic energies; relative to the pair in contact; products in contact; closed-shell steps only; from a machine-learned potential)

reaction, barrier, reaction energy (kJ/mol)
N=Cc1cccs1.[Cl-] >> N=C/C([S-])=C/C=C/Cl  206 ± 2  103 ± 2
N=Cc1cccs1.[Cl-] >> N=CCl.[c-]1cccs1  284 ± 2  261 ± 2
N=Cc1cccs1.[Cl-] >> [NH-]C=C=C/C=C\SCl  406 ± 9  338 ± 2
CS(=O)C=N.[Cl-] >> CCl.N=CS[O-]  241 ± 2  71 ± 2
CC(=O)NC=N.[Cl-] >> CC(=N)[O-].N=CCl  291 ± 2  240 ± 2
N=CO.[Cl-] >> C#N.O.[Cl-]  256 ± 1  18 ± 1
N=CC1CC1.[Cl-] >> [NH-]/C=C/CCCl  147 ± 2  127 ± 2
N=CC1CC1.[Cl-] >> [NH-]/C=C\CCCl  246 ± 9  120 ± 2
N=CC1CC1.[Cl-] >> [CH2-]C(C=N)CCl  326 ± 9  230 ± 2
C#CC=N.[C-]#N >> C#N.[C-]#CC=N  36 ± 2  27 ± 2
C#CC=N.[C-]#N >> [CH-]=C(C#N)C=N  66 ± 2  -40 ± 2
C#CC=N.[C-]#N >> N#CC=C=C[NH-]  71 ± 2  -56 ± 2
C#CC=N.[C-]#N >> C#N.C#N.[C-]#C  145 ± 2  47 ± 2
CC(=O)C=N.[C-]#N >> C#N.C=C([O-])C=N  49 ± 2  -24 ± 2
CC(=O)C=N.[C-]#N >> C#N.CC([O-])=C=N  121 ± 2  115 ± 2
CC(=O)CC=N.[C-]#N >> CC([O-])(C#N)CC=N  38 ± 2  8 ± 2
CC(=O)CC=N.[C-]#N >> C#N.C/C([O-])=C/C=N  72 ± 2  -8 ± 2
CC(=O)CC=N.[C-]#N >> C#N.C=C([O-])CC=N  76 ± 2  20 ± 2
C=CCC=N.[C-]#N >> C#N.C=C/C=C/[NH-]  62 ± 2  30 ± 2
C=CCC=N.[C-]#N >> [CH2-]C(C#N)CC=N  114 ± 2  88 ± 2
C=CCC=N.[C-]#N >> N#CC[CH-]CC=N  115 ± 2  75 ± 2
C#CC=N.[CH2-]C#N >> [CH-]=C(C=N)CC#N  16 ± 2  -95 ± 2
N#CC=N.[F-] >> C#N.F.[C-]#N  37 ± 1  -58 ± 1
N#CC=N.[F-] >> N=CF.[C-]#N  90 ± 1  29 ± 1
N#CC=N.[F-] >> F[C-]1N=CN1  468 ± 2  256 ± 2
COC(=O)C=N.[F-] >> COC([O-])(F)C=N  4 ± 2  -59 ± 2